Loss of hydrogen sulfide: 12 computed examples (gas phase, no zero-point energy; products apart; closed-shell steps only; machine-learned potential)

(barrier, reaction energy; kJ/mol)
CCC(C)/C(=C/O)C(C)(C)S | CCC(C)C(C=O)=C(C)C.S | 129 ± 3 | 36 ± 3
C/C(NS)=C(/S)N([SiH3])C(F)=S | CC(=N)C(=S)N([SiH3])C(F)=S.S | 155 ± 3 | 20 ± 3
C=N[C@@](O)(S)/C(C)=C/[C@@H](C)Br | C=NC(=O)/C(C)=C/C(C)Br.S | 166 ± 3 | 7 ± 3
CO[C@@](N)(S)[C@]1(N)CN1 | COC(=N)C1(N)CN1.S | 172 ± 3 | 32 ± 3
CC1(S)NSCO1 | C=C1NSCO1.S | 185 ± 2 | 103 ± 2
N/C(=C(\O)S)C1(N)CCCS1 | NC(=C=O)C1(N)CCCS1.S | 218 ± 3 | 84 ± 3
CC1=CC[C@@H](Cl)C(C)(C)[C@@H]1S | CC1=CC(C)(C)C(Cl)C=C1.S | 234 ± 3 | 83 ± 3
O=CN1COCC1S | O=CN1C=COC1.S | 268 ± 2 | 86 ± 2
CCC(/C=C(/N)S)=N/C | CC/C(C=C=N)=N/C.S | 276 ± 3 | 97 ± 3
C[C@@H]([C@H](C)N)[C@@H](O)S | C/C(=C\O)C(C)N.S | 278 ± 2 | 92 ± 2
C[C@@H]1CC=C1[C@@H](C)S | C/C=C1/C=CC1C.S | 280 ± 9 | 90 ± 2
C=C(N=O)/C(=C\C)CS | C=CC(=C)C(=C)N=O.S | 289 ± 3 | 82 ± 3